Calculated reaction energies (electronic energies, gas phase; products apart; closed-shell steps only; ±0.7 kcal/mol)

reactant: COC(=N)OC1[CH2:1][N:2]1[O:3]C
product: COC(=N)OC1[CH:1]=[N:2]1.C[OH:3]
bonds: broken C1–H4, N2–O3; formed O3–H4
reaction energy: -6.9 kcal/mol

reactant: COC(=N)O[CH:1]1C[N:2]1[O:3]C
product: COC(=N)O[C:1]1=[N:2]C1.C[OH:3]
bonds: broken C1–H4, N2–O3; formed O3–H4
reaction energy: -7.3 kcal/mol

reactant: CON1CC1[O:3][C:1](OC)=[NH:2]
product: CON1CC1[OH:3].CO[C:1]#[N:2]
bonds: broken C1–O3, N2–H4; formed O3–H4
reaction energy: +26.5 kcal/mol

reactant: CO[N:3]1C[CH:2]1OC(=N)O[CH3:1]
product: CO[NH:3]C[CH:2]1OC(=N)O[CH2:1]1
bonds: broken C1–H4, C2–N3; formed C1–C2, N3–H4
reaction energy: -27.1 kcal/mol

* * *

reactant: C[C:2](C)(/N=C(/CN=O)[CH3:1])[Cl:3]
product: C[C:2](C)=NC(CN=O)=[CH2:1].[ClH:3]
bonds: broken C1–H4, C2–Cl3; formed Cl3–H4
reaction energy: +15.4 kcal/mol

reactant: CC(C)(Cl)/[N:4]=[C:1](\C)[CH2:2]N=[O:3]
product: CC(C)(Cl)[NH:4][C:1]1(C)[CH:2]=N[O:3]1
bonds: broken C2–H5; formed C1–O3, N4–H5
reaction energy: -7.8 kcal/mol

reactant: C/C([CH2:1]N=O)=[N:2]\C(C)(C)Cl
product: C/C(=[CH:1]/N=O)[NH:2]C(C)(C)Cl
bonds: broken C1–H3; formed N2–H3
reaction energy: -10.0 kcal/mol

reactant: C/C(=N\C(C)(C)Cl)[CH2:1]N=[O:2]
product: CC(=N\C(C)(C)Cl)/[CH:1]=N/[OH:2]
bonds: broken C1–H3; formed O2–H3
reaction energy: -19.1 kcal/mol

reactant: C/C(CN=O)=N\[C:1](C)([CH3:2])[Cl:3]
product: C/C(CN=O)=N\[CH:1](C)[CH2:2][Cl:3]
bonds: broken C1–Cl3, C2–H4; formed C1–H4, C2–Cl3
reaction energy: +1.1 kcal/mol